Calculated barriers (gas phase, no zero-point energy; relative to separate molecules; machine-learned potential)

reactant: CC(=O)F.OC#CC1=NC1
product: CC(O)(F)C(=C=O)C1=NC1
barrier: 0.40 ± 0.03 eV

reactant: CC(=O)F.OC#CC1=NC1
product: CC(=O)OC#CC1=NC1.F
barrier: 1.19 ± 0.03 eV

reactant: CC(=O)F.OC#CC1=NC1
product: CC1(F)OC(O)=C=C2CN21
barrier: 1.23 ± 0.03 eV

reactant: CC(=O)F.OC#CC1=NC1
product: CC1(F)OCN=C=C=C1O
barrier: 1.82 ± 0.03 eV

reactant: CC(=O)F.OC#CC1=NC1
product: C[C@@H](F)O[C@]1(C#CO)C=N1
barrier: 2.19 ± 0.03 eV

reactant: CC(=O)F.OC#CC1=NC1
product: CC(=O)/C(O)=C(\F)C1=NC1
barrier: 2.29 ± 0.03 eV

reactant: CCN(C)/C(C)=C(\C)CO
product: C/N=C(\C)C(C)CO.C=C
barrier: 2.23 ± 0.03 eV

reactant: CCN(C)/C(C)=C(\C)CO
product: CCN(C)[C@@]1(C)OC[C@@H]1C
barrier: 2.73 ± 0.03 eV

reactant: CS[C@@H](C)[C@@](N)(F)SC(C)C
product: CSC(C)C(=N)SC(C)C.F
barrier: 1.43 ± 0.03 eV

reactant: CS[C@@H](C)[C@@](N)(F)SC(C)C
product: CC(C)SC(=N)F.CCSC
barrier: 4.52 ± 0.03 eV

reactant: NCSC1=C(O)NO1
product: N=C(O)C(=O)SCN
barrier: 0.71 ± 0.09 eV

reactant: NCSC1=C(O)NO1
product: NCSC1ONC1=O
barrier: 0.96 ± 0.02 eV

reactant: NCSC1=C(O)NO1
product: C=N.OC1NOC1=S
barrier: 1.41 ± 0.03 eV